Isomers, calculated energies in kJ/mol (electronic energies, gas phase; best shapes found; machine-learned potential, ±2 kJ/mol)

| isomer | energy |
|---|---|
| CC1C=COP1 | 0 |
| C1[C@@H]2C[C@H]1PO2 | 70 |
| OPC1C=CC1 | 82 |

| isomer | energy |
|---|---|
| C=C(ON)C(=O)CO | 0 |
| CC1(ON)OCC1=O | 27 |
| C=C(ON)/C(O)=C\O | 42 |
| C=C1ONC1(O)CO | 48 |